Isomers, calculated energies in kcal/mol (gas phase, electronic energies; best shapes found; ±0.6 kcal/mol)

CC/C=C/N(C)/C=C/CC < C=C(C)CN(C)/C=C/CC < CC/C=C/N(C)CC1CC1
0.0, 3.0, 11.7

CC1COCOC1=N < CC1=C(N)OCOC1 < CC(=C=N)COCO
0.0, 5.7, 29.5

C=C1CC[C@@H](Cl)[C@]1(N)[C@@H]1CS1 < C=C(C)[C@](N)(C(=C)Cl)[C@@H]1CS1 < C=C(C)C(N)(/C=C/S)C(=C)Cl
0.0, 16.6, 22.7

C=CCC1=C(C)C(C(N)=O)S1 < C=C/C=C\C(C)=C(\S)C(N)=O < C=CC=C=C(C)C(S)C(N)=O < CC1=C2C=CC[C@](N)(O2)[C@@H]1S
0.0, 1.0, 14.6, 31.7

CP1C=CO[SiH2]1 < CP1OC=C[SiH2]1 < CP[SiH2]C=C=O < CP([SiH3])C=C=O < CP1[SiH2]C1C=O < C=P[SiH2]/C=C/O < CP1[SiH2]/C1=C\O
0.0, 15.0, 24.4, 34.0, 34.4, 43.3, 45.9

CN(C)/C=C/[N+](=O)[O-] < CN(C)C1C=[N+]([O-])O1 < CN1CC1/C=[N+](/[O-])O < C[N+](C)=C=CN([O-])O < CN(C)C=C=[N+]([O-])O
0.0, 23.4, 26.1, 35.8, 41.6